Computed reactions, easiest found (gas phase, electronic energies; relative to separate molecules; products apart, ions in contact; closed-shell steps only; machine-learned potential)

**C/[O+]=C/O**

| product | barrier (kcal/mol) | reaction energy (kcal/mol) |
|---|---|---|
| C[OH+]C=O | 50.6 ± 0.2 | 20.5 ± 0.2 |
| C=[O+]CO | 68.0 ± 0.2 | 21.0 ± 0.2 |
| C.[O+]#CO | 73.7 ± 0.2 | 30.9 ± 0.2 |

---

**CC(N)OC(=S)Cl**

| product | barrier (kcal/mol) | reaction energy (kcal/mol) |
|---|---|---|
| CC=[NH2+].O=C([S-])Cl | 7.8 ± 0.5 | 5.4 ± 0.5 |
| CC=N.Cl.O=C=S | 10.7 ± 0.5 | -3.2 ± 0.5 |
| CC(N)SC(=O)Cl | 14.1 ± 0.5 | -15.0 ± 0.5 |

---

**C=C(N)OC(C)(C)C**

| product | barrier (kcal/mol) | reaction energy (kcal/mol) |
|---|---|---|
| C=C(C)C.CC(N)=O | 35.2 ± 0.6 | -9.4 ± 0.6 |
| CC(=N)OC(C)(C)C | 56.0 ± 0.6 | -13.9 ± 0.6 |
| C=C(C)C.C=C(N)O | 56.1 ± 0.6 | 14.3 ± 0.6 |
| C=C=N.CC(C)(C)O | 56.5 ± 0.6 | 22.1 ± 0.6 |
| [CH-]=C([NH3+])OC(C)(C)C | 76.5 ± 0.6 | 69.7 ± 0.6 |
| C#CN.CC(C)(C)O | 80.8 ± 0.6 | 36.2 ± 0.6 |

---

**ClC1CCNCO1**

| product | barrier (kcal/mol) | reaction energy (kcal/mol) |
|---|---|---|
| C=NCCC(O)Cl | 51.7 ± 0.5 | 8.1 ± 0.5 |
| OCNC/C=C/Cl | 87.3 ± 0.5 | 18.1 ± 0.5 |
| C=NCOC(C)Cl | 113.4 ± 0.5 | 17.3 ± 0.5 |

---

**C[C@@H]1C[C@@]1(C(F)=S)[C@@H](C)N=S**

| product | barrier (kcal/mol) | reaction energy (kcal/mol) |
|---|---|---|
| CC1CC12C(C)N=S1SC12F | 11.1 ± 2.1 | -8.3 ± 2.2 |
| C/C=N/SS/C(F)=C1/CC1C | 19.9 ± 2.1 | -1.9 ± 2.1 |
| C=CC/C(=C(/F)S)C(C)N=S | 30.2 ± 2.1 | 8.2 ± 2.1 |
| C/C=N/S.CC1=C(C(F)=S)C1 | 45.8 ± 2.1 | 29.0 ± 2.1 |
| C/C(=N\S)[C@]1(C(F)=S)C[C@H]1C | 57.1 ± 2.1 | -20.7 ± 2.1 |
| C/C(=N/S)[C@]1(C(F)=S)C[C@H]1C | 58.6 ± 2.1 | -18.6 ± 2.1 |

---

**C=C=C1CPCC1(S)Br**

| product | barrier (kcal/mol) | reaction energy (kcal/mol) |
|---|---|---|
| Br.C=C=C1CPCC1=S | 29.5 ± 0.7 | 11.2 ± 0.7 |
| Br.C=C=C1CPC=C1S | 30.8 ± 0.6 | 12.2 ± 0.7 |
| CC#CCPCC(=S)Br | 37.1 ± 0.6 | 9.8 ± 0.6 |

---

**COC(=S)C1CCC1**

| product | barrier (kcal/mol) | reaction energy (kcal/mol) |
|---|---|---|
| COC1SC12CCC2 | 71.7 ± 2.1 | 13.2 ± 0.6 |

---

**C=C1SN=NC2(Cl)CON12**

| product | barrier (kcal/mol) | reaction energy (kcal/mol) |
|---|---|---|
| C=C([S-])[N+]1=C(Cl)CO1.N#N | 12.7 ± 0.8 | -19.9 ± 0.7 |
| C=C=NOC/C(Cl)=N/N=S | 54.7 ± 0.7 | 18.6 ± 0.7 |

---

**FOC(=S)OC1CC1**

| product | barrier (kcal/mol) | reaction energy (kcal/mol) |
|---|---|---|
| FC1(OC2CC2)OS1 | 17.4 ± 2.1 | -46.2 ± 0.6 |
| C=CCSC(=O)OF | 42.7 ± 0.6 | -22.3 ± 0.6 |

---

**C=C(C)C1NC1=N**

| product | barrier (kcal/mol) | reaction energy (kcal/mol) |
|---|---|---|
| C=C(C)C=N.[C-]#[NH+] | 41.4 ± 0.5 | 0.9 ± 0.5 |
| C=C(C)CN=C=N | 51.1 ± 0.5 | -23.4 ± 0.5 |
| C=C(C)C1N=C1N | 71.0 ± 0.5 | -6.2 ± 0.5 |

---

**CC1=NCOC1.SCOC1=CC1**

| product | barrier (kcal/mol) | reaction energy (kcal/mol) |
|---|---|---|
| CC1(C2(OCS)CC2)COC=N1 | 26.7 ± 0.8 | -56.2 ± 0.9 |
| C=C1COCN1C1(OCS)CC1 | 30.0 ± 0.9 | -36.8 ± 0.8 |
| C=C1COCN1[C@@H]1C[C@H]1OCS | 33.4 ± 0.8 | -33.0 ± 0.8 |

---

**C#CC(C=S)(CO)OC=C**

| product | barrier (kcal/mol) | reaction energy (kcal/mol) |
|---|---|---|
| C#C/C(=C\SCC=O)CO | 21.6 ± 0.7 | -20.9 ± 0.7 |
| O=CCC=C=C(C=S)CO | 24.4 ± 0.7 | -29.4 ± 0.7 |
| C#C/C(=C/SCC=O)CO | 25.5 ± 0.7 | -21.4 ± 0.7 |
| C=C=C(C=S)OC=C.C=O | 44.9 ± 0.7 | 13.1 ± 0.7 |
| C=C=C(C=S)CO.C=C=O | 45.7 ± 0.7 | -5.5 ± 0.7 |
| C#CC(=C=S)CO.CC=O | 51.5 ± 0.7 | 0.8 ± 0.7 |
| C#C[C@@]1(C=S)CO[C@@H](C)O1 | 52.3 ± 0.7 | -16.9 ± 0.7 |